Isomers by computed energy, kcal/mol (gas phase, electronic energies; best shapes found; from a machine-learned potential, ±0.6 kcal/mol)

CS/N=C(N)/C(=C\N)[SiH2]Cl < CSN/C(N)=C(\C=N)[SiH2]Cl < CS/N=C(\N)C(C=N)[SiH2]Cl
0.0, 4.6, 6.9

---

C[C@@]1(Br)C[C@H](P)[C@@H](Br)O1 < P[C@H]1C[C@@H](CBr)O[C@@H]1Br < C=C(Br)C[C@H](P)[C@H](O)Br
0.0, 3.2, 13.3

---

CNC(=C=O)NC=O < C=[NH+]/C(=C/[O-])NC=O < CNC(=C=O)/N=C/O
0.0, 1.2, 9.0

---

C=C1SC=C2SCCC12 < C1=C2SCC[C@@]23C[C@H]3S1 < C=CC1=C(C=S)SCC1 < C=CC1=CCS/C1=C/S < C/C=C1/CCSC1=C=S < C=C=C1CCS/C1=C/S < C=C/C(=C/C)C(=S)C=S
0.0, 6.9, 8.6, 14.9, 17.3, 28.1, 31.6

---

CC[C@@]1(F)C=NC[C@@]1(C)Cl < C[C@@]1(Cl)CN[C@@H]2CC[C@@]21F < C=N[C@@H]1CC[C@]1(F)[C@H](C)Cl
0.0, 9.1, 21.5

---

CC#CC1=[NH+]C=CC1C(C)(C)C < CC#CC1[NH+]=CC=C1C(C)(C)C < CC#CC1=CC(C(C)(C)C)C=[NH+]1 < CC#CC1(C(C)(C)C)C=CC=[NH+]1
0.0, 2.1, 4.0, 4.5

---

C=C1SCOC1(C)O < C=C(SCO)C(C)=O < CC1=C(CO)SCO1 < C[C@@]12OCS[C@]1(C)O2
0.0, 2.7, 6.9, 7.7

---

C/C(O)=[N+](/[O-])O[SiH](C)N < CC(=O)N(O)[SiH](C)ON < C[Si@@H](ON)[C@](C)(O)N=O < C[Si@H]1ONN(O)[C@@]1(C)O
0.0, 0.2, 44.9, 46.8

---

[C-]#[N+]CNC=O < [C-]#[N+]C/N=C/O < [CH]N1CNC1=O
0.0, 11.3, 37.1

---

C/C=C/C(C)=C(\C)NPS < CC/C=C(C)/C(C)=N/PS < CC/C=C(C)/C(C)=[NH+]/P[S-]
0.0, 0.2, 6.7